Easiest reactions found, calculated (gas phase, electronic energies; reactants and products apart)

C=C=C=C(C)C(C)C
  C=CC.C=CC#CC   barrier 228 ± 1 kJ/mol, reaction energy 70 ± 1 kJ/mol
  CC#CC(C)=C(C)C   barrier 256 ± 1 kJ/mol, reaction energy -55 ± 1 kJ/mol
  C=C(C#CC)C(C)C   barrier 259 ± 1 kJ/mol, reaction energy -44 ± 1 kJ/mol
  CC#C[C@@]1(C)C[C@H]1C   barrier 314 ± 1 kJ/mol, reaction energy -13 ± 1 kJ/mol
  CC#C[C@@]1(C)C[C@@H]1C   barrier 315 ± 1 kJ/mol, reaction energy -8 ± 1 kJ/mol

---

COC(O)N=N.C[C@@H]1[BH2-][C@H]1C=[NH2+]
  B[C@@H](C)[C@@H](C=N)N(N)[C@H](O)OC   barrier 130 ± 4 kJ/mol, reaction energy -29 ± 4 kJ/mol

---

C=C=C(C)OC(C)CF
  C=CC(C)=O.C=CCF   barrier 192 ± 3 kJ/mol, reaction energy -25 ± 3 kJ/mol
  CC#CC.CC(=O)CF   barrier 197 ± 3 kJ/mol, reaction energy 5 ± 3 kJ/mol
  C/C=C\F.C=CC(C)=O   barrier 208 ± 3 kJ/mol, reaction energy -38 ± 3 kJ/mol
  C/C=C/F.C=CC(C)=O   barrier 210 ± 3 kJ/mol, reaction energy -36 ± 3 kJ/mol
  C=C=C(C)O.C=CCF   barrier 293 ± 3 kJ/mol, reaction energy 82 ± 3 kJ/mol
  C=C=C(C)OC(=C)C.F   barrier 293 ± 3 kJ/mol, reaction energy 46 ± 3 kJ/mol
  C=C=C=C.CC(O)CF   barrier 338 ± 3 kJ/mol, reaction energy 108 ± 3 kJ/mol

---

CC#CC[SiH2]Br
  C=C=C(C)[SiH2]Br   barrier 177 ± 2 kJ/mol, reaction energy 2 ± 2 kJ/mol
  C/C(Br)=C1\C[SiH2]1   barrier 298 ± 2 kJ/mol, reaction energy 168 ± 2 kJ/mol
  CC1=CC1[SiH2]Br   barrier 314 ± 2 kJ/mol, reaction energy 92 ± 2 kJ/mol
  C=C=C=C[SiH2]Br.[H][H]   barrier 371 ± 2 kJ/mol, reaction energy 194 ± 2 kJ/mol

---

C=NC(Br)NC=S
  S=CN/C=N/CBr   barrier 95 ± 2 kJ/mol, reaction energy -45 ± 2 kJ/mol
  C=NC(Br)/N=C/S   barrier 165 ± 2 kJ/mol, reaction energy 44 ± 2 kJ/mol
  N=CSC/N=C/Br   barrier 170 ± 2 kJ/mol, reaction energy 33 ± 2 kJ/mol
  BrC1N=CSCN1   barrier 203 ± 2 kJ/mol, reaction energy -24 ± 2 kJ/mol
  BrC1=NCSCN1   barrier 289 ± 2 kJ/mol, reaction energy -46 ± 2 kJ/mol
  S[C@@H]1C=N[C@@H](Br)N1   barrier 296 ± 2 kJ/mol, reaction energy -23 ± 2 kJ/mol

---

CCCOP(Br)CN
  CCCOPC(N)Br   barrier 224 ± 2 kJ/mol, reaction energy 98 ± 2 kJ/mol
  Br.CCCO/P=C/N   barrier 237 ± 2 kJ/mol, reaction energy 177 ± 2 kJ/mol
  C=CC.NCP(O)Br   barrier 267 ± 2 kJ/mol, reaction energy 49 ± 2 kJ/mol
  CC(C)OP(Br)CN   barrier 305 ± 2 kJ/mol, reaction energy -12 ± 2 kJ/mol

---

CC(=O)/N=C(\C)C(O)P
  C/C(O)=N/[C@@]1(C)P[C@@H]1O   barrier 120 ± 3 kJ/mol, reaction energy 41 ± 3 kJ/mol
  CC(=O)NC(C)(P)C=O   barrier 137 ± 3 kJ/mol, reaction energy -50 ± 3 kJ/mol
  C=C(/N=C(/C)O)C(O)P   barrier 148 ± 3 kJ/mol, reaction energy 44 ± 3 kJ/mol
  CC(=O)/N=C(\C)C=P.O   barrier 196 ± 3 kJ/mol, reaction energy 44 ± 3 kJ/mol

---

C=C(Cl)C=C=O.C[S+]1[BH-]2CC21
  C=C(Cl)/C=C1\CC(SC)BO1   barrier 45 ± 3 kJ/mol, reaction energy -334 ± 3 kJ/mol
  C/C(Cl)=C/C(=O)[B-]12CC1[S+]2C   barrier 202 ± 3 kJ/mol, reaction energy -133 ± 3 kJ/mol